Loss of hydrogen sulfide, calculated (gas phase, no zero-point energy; products apart; closed-shell steps only; machine-learned potential, ±0.6 kcal/mol)

(reaction energy, barrier; kcal/mol)
N=C[C@H]1C[C@H](Br)[C@H]1S | N=CC1C=C(Br)C1.S | 28.7 | 76.0
N[C@H](CF)[C@@]1(O)O[C@@H]1S | NC(CF)C(=O)C=O.S | 1.5 | 31.2
C[C@H](S)[C@H](F)CCS | C=CC(F)CCS.S | 23.3 | 75.4
FC(S)(S)C1(F)CC1 | FC(=S)C1(F)CC1.S | 10.5 | 43.6
C[C@H](S)[C@H](F)CCS | C=C[C@@H](F)[C@H](C)S.S | 22.1 | 76.7
CC(C)C(C)(S)NO | C/C(=[NH+]\[O-])C(C)C.S | 14.6 | 23.1
CCP1CCC(C)N1S | CCP1CCC(C)=N1.S | 1.6 | 79.1
C=CC(=O)[C@H](C)[C@H](O)S | C=CC(=O)C(C)C=O.S | 13.9 | 50.5
CC1=C(CS)[C@H](C)O[C@@H](C)O1 | C=C1O[C@H](C)O[C@@H](C)C1=C.S | 26.6 | 51.5
C/C(=C\C(=O)S)N(C)C | CC(=C=C=O)N(C)C.S | 35.3 | 51.1
CON1[C@@H](F)O[C@H](SC)[C@H]1S | CON1C=C(SC)OC1F.S | 18.1 | 63.0
CCC(=C=O)C(=N)S | CCC(=C=O)C#N.S | 8.9 | 54.0